Loss of ketene, calculated reaction energy (gas phase, no zero-point energy; products apart; closed-shell steps only)

reaction energy in kcal/mol
C=C(O)NCC(F)(CC)OC | C=C=O.CCC(F)(CN)OC | 15.7 ± 0.8
CC(=O)CC1=C(P)NC1 | C=C1CNC1P.C=C=O | 32.4 ± 0.6
C=C(O)CC(=S)C(C)([SiH3])CO | C=C=O.CC(=S)C(C)([SiH3])CO | 16.8 ± 0.8
C#CSC(=C)OC | C=C=O.CC=C=S | -13.8 ± 0.5
C=CC(C)(N)C(C)=O | C/C=C(/C)N.C=C=O | 21.5 ± 0.6
C=C(O)CC(=S)C(C)([SiH3])CO | C=C(S)C(C)([SiH3])CO.C=C=O | 25.3 ± 0.8
CC/N=C(\C=C=O)NC | C=C=O.CCN=C=NC | 25.6 ± 0.6
C=C(O)C(C)(C)C=C=O | C=C=O.CC(C)C=C=O | 16.7 ± 0.4